[1,2] hydrogen shift: 6 computed examples (gas phase, no zero-point energy; closed-shell steps only)

(barrier, reaction energy; kJ/mol)
- CNC#CN → CN[C]C=N: 294 ± 1, 20 ± 1
- BCC1=C(CC)C(=O)N2CC12 → BCC1C(CC)=C([O-])[N+]2=C1C2: 376 ± 3, 302 ± 9
- NOC1=CN=NCC1 → NOC1=C[N-][NH+]=CC1: 250 ± 2, 41 ± 2
- C=NC1(C(=O)F)C=C[C]N1 → C=NC1(C(=O)F)C=CC=N1: 185 ± 3, -150 ± 3
- C1=NN=CNC1 → [C]1NCC=NN1: 277 ± 2, 68 ± 2
- C=NC(C)SC → [CH2-]/[NH+]=C(/C)SC: 280 ± 2, 116 ± 2